Lowest calculated barriers found (gas phase, no zero-point energy; products apart, ions in contact; closed-shell steps only; from a machine-learned potential)

{"reactant": "C#CC(C)OCCC", "reactions_kcal_mol": [{"product": "C=C=CC.CCC=O", "barrier": 46, "reaction_energy": 3, "error": 1}, {"product": "C#CC=C.CCCO", "barrier": 72, "reaction_energy": 16, "error": 1}, {"product": "C=C1[C@@H](C)CO[C@@H]1C", "barrier": 75, "reaction_energy": -33, "error": 2}, {"product": "C#CC(C)=O.CCC", "barrier": 93, "reaction_energy": 2, "error": 2}]}

---

{"reactant": "CNC#C/N=C\\OO", "reactions_kcal_mol": [{"product": "C[NH+]=C=C=NC=O.[OH-]", "barrier": 11, "reaction_energy": 2, "error": 2, "type": "dissociation"}]}

---

{"reactant": "N#CCCCCCl", "reactions_kcal_mol": [{"product": "C=CCCC#N.Cl", "barrier": 62, "reaction_energy": 20, "error": 1, "type": "loss of hydrogen chloride"}, {"product": "C=C=N.C=CCCl", "barrier": 73, "reaction_energy": 52, "error": 1}, {"product": "ClC1=NCCCC1", "barrier": 78, "reaction_energy": 2, "error": 1}, {"product": "ClCC1CC[C]N1", "barrier": 89, "reaction_energy": 39, "error": 1}, {"product": "ClCCCC1C=N1", "barrier": 90, "reaction_energy": 45, "error": 2}, {"product": "N=C=CCCCCl", "barrier": 94, "reaction_energy": 27, "error": 1}, {"product": "N=C1CCCC1Cl", "barrier": 95, "reaction_energy": 2, "error": 1}, {"product": "N=C1CCC1CCl", "barrier": 103, "reaction_energy": 22, "error": 1}, {"product": "N=C1CC1CCCl", "barrier": 116, "reaction_energy": 40, "error": 1}]}